Computed reactions, easiest found (gas phase, electronic energies; relative to the pair in contact; products in contact; from a machine-learned potential)

Start: O=C(O)CC1CO1.[N-]=[N+]=[N-]
→ [N-]=[N+]=NCC([O-])CC(=O)O: activation energy 20 ± 1 kcal/mol; ΔE = 1 ± 1 kcal/mol
→ [N-]=[N+]=N[C@@H]1CO[C@]([O-])(O)C1: activation energy 23 ± 1 kcal/mol; ΔE = 0 ± 1 kcal/mol
→ C=C([O-])CC(=O)O.[N-]=[N+]=N: activation energy 57 ± 2 kcal/mol; ΔE = -9 ± 1 kcal/mol
→ O=[C-]O.[N-]=[N+]=NCC1CO1: activation energy 72 ± 1 kcal/mol; ΔE = 50 ± 1 kcal/mol